Loss of carbon monoxide, calculated (gas phase, no zero-point energy; closed-shell steps only; machine-learned potential, ±0.03 eV)

(barrier; eV)
- CCC[Si](N)(C=O)CC → CCC[SiH](N)CC.[C-]#[O+]: 1.83
- C[C@H](O)[Si@@](C)(O)[C@H](C)C(=O)Br → C[C@H](O)[Si@@](C)(O)[C@H](C)Br.[C-]#[O+]: 3.37
- CC(C)(C=O)CCN → CC(C)CCN.[C-]#[O+]: 3.83
- [C-]#[N+]C(=C=S)CC(=O)O → [C-]#[N+]C(=C)C(O)=S.[C-]#[O+]: 1.81
- C[Si](N)(C=S)C(=O)NCF → C[Si](N)(C=S)NCF.[C-]#[O+]: 1.89
- C=CNC(C(=O)O)[Si](C)(C)C → C=CNC(O)[Si](C)(C)C.[C-]#[O+]: 3.44
- O=CSC#CBr → S=C=CBr.[C-]#[O+]: 1.31
- CC1(N)CSC1=O → CC1(N)CS1.[C-]#[O+]: 1.91
- O=C(F)[SiH]1CCCS1 → F[SiH]1CCCS1.[C-]#[O+]: 0.63
- O=CSC#CBr → SC#CBr.[C-]#[O+]: 2.17
- C[C@]1(N)C(=S)N=N[C@H]1C=O → CC1(N)C=NNC1=S.[C-]#[O+]: 1.84
- CC1C(=O)OCC1(C)C → CC1OCC1(C)C.[C-]#[O+]: 4.86